Computed reactions, easiest found (gas phase, no zero-point energy; products apart; ±0.6 kcal/mol)

NC(Cl)C(=C=O)CO
→ N/C=C(/CO)C(=O)Cl: barrier 22 kcal/mol; reaction energy -20 kcal/mol  ([1,3] shift of a group)
→ NC(=O)/C(=C/Cl)CO: barrier 39 kcal/mol; reaction energy -20 kcal/mol  ([1,3] shift of a group)
→ N=CCl.OC#CCO: barrier 58 kcal/mol; reaction energy 53 kcal/mol
→ C=O.NC(Cl)C#CO: barrier 59 kcal/mol; reaction energy 57 kcal/mol  (loss of formaldehyde)
→ O=C1N[C@H](Cl)[C@H]1CO: barrier 69 kcal/mol; reaction energy -13 kcal/mol
→ N[C@H](Cl)[C@H]1COC1=O: barrier 69 kcal/mol; reaction energy -16 kcal/mol
→ O=C1N[C@H](Cl)[C@@H]1CO: barrier 70 kcal/mol; reaction energy -12 kcal/mol